Computed reactions, easiest found (gas phase, electronic energies; reactants and products apart; closed-shell steps only)

# ONCC(=S)NCCl
  Cl.ONCC1=NCS1   ΔE = 26.6 ± 0.6 kcal/mol, barrier 38.5 ± 0.6 kcal/mol  (loss of hydrogen chloride)
  C=NC(=S)CNO.Cl   ΔE = 27.0 ± 0.6 kcal/mol, barrier 43.9 ± 0.6 kcal/mol  (loss of hydrogen chloride)
  SC1(NCCl)CNO1   ΔE = 21.7 ± 0.6 kcal/mol, barrier 54.0 ± 0.6 kcal/mol
  ON/C=C(/S)NCCl   ΔE = 15.9 ± 0.6 kcal/mol, barrier 57.0 ± 0.6 kcal/mol  ([1,3] hydrogen shift)
  N=CC(=S)NCCl.O   ΔE = -26.9 ± 0.6 kcal/mol, barrier 57.2 ± 0.6 kcal/mol  (loss of water)

* * *

# C=C=C(CC)CON(C)C
  C=C=C(CC)CO.C=NC   ΔE = -16.3 ± 0.7 kcal/mol, barrier 59.1 ± 0.7 kcal/mol

* * *

# CPOC#CO.NCC(=S)N=O
  CP[O+]=C=C(O)O/N=C(/[S-])CN   ΔE = -5.5 ± 2.2 kcal/mol, barrier 20.4 ± 2.2 kcal/mol  (addition)

* * *

# C[C@@H]1C[SiH2][C@](C#N)(NN)C1
  CC(C[SiH2]N)CC(=N)C#N   ΔE = -29.8 ± 0.7 kcal/mol, barrier 30.3 ± 0.7 kcal/mol
  CC(CN)C[SiH2]C(=N)C#N   ΔE = -4.9 ± 0.7 kcal/mol, barrier 84.5 ± 0.7 kcal/mol
  CC(C[SiH3])C/C(C#N)=N/N   ΔE = 8.5 ± 0.7 kcal/mol, barrier 87.6 ± 0.7 kcal/mol
  C[C@@H]1C[SiH2][C@@]2(C1)NNC2=N   ΔE = 14.0 ± 0.7 kcal/mol, barrier 90.1 ± 0.7 kcal/mol